Calculated reactions, lowest barriers found (gas phase, no zero-point energy; products apart; machine-learned potential)

**CC(C)(O)/C(=C\C#N)CS**

| product | barrier (kcal/mol) | reaction energy (kcal/mol) | kind |
|---|---|---|---|
| CC(C)(O)C1(CC#N)CS1 | 53 ± 1 | -3 ± 1 |  |
| CC(C)(O)C1(C=C=N)CS1 | 64 ± 1 | 23 ± 1 |  |
| CC1(C)OC1(CS)CC#N | 66 ± 1 | 8 ± 1 |  |
| CC1(C)OC1(C=C=N)CS | 75 ± 1 | 35 ± 1 |  |
| CC(C)=O.N#C/C=C/CS | 84 ± 1 | 11 ± 1 | loss of acetone |
| C.CC(=O)/C(=C\C#N)CS | 87 ± 1 | 8 ± 1 | loss of methane |
| C[C@@]1(O)C[C@@]1(C=C=N)CS | 89 ± 2 | 35 ± 1 |  |